Loss of isocyanic acid: 10 computed examples (electronic energies, gas phase; products apart; closed-shell steps only; ±0.6 kcal/mol)

reaction energy, barrier in kcal/mol
- CC/C(=C/O)SC(N)=O → CCC(=S)CO.N=C=O: 18.7, 51.8
- CC(O)(F)OC#N → C=C(O)F.N=C=O: 4.8, 35.9
- COC(C)(O)N=C=O → COC(C)=O.N=C=O: -5.9, 28.6
- NC(=O)CO[SiH2]c1ccccc1 → CO[SiH2]c1ccccc1.N=C=O: 19.2, 95.3
- CC(=O)O[SiH2]OCC(N)=O → CO[SiH2]OC(C)=O.N=C=O: 17.7, 89.5
- O=C1N2CC12Br → C#CBr.N=C=O: -8.3, 74.7
- NC(=O)CO[SiH2]CCl → CO[SiH2]CCl.N=C=O: 18.5, 105.2
- CSC/C(OC#N)=C(/C)Cl → CSC=C=C(C)Cl.N=C=O: 0.5, 46.2
- NC(=O)CO[SiH2]O → CO[SiH2]O.N=C=O: 19.8, 89.2
- N=C(O)/C=N\SC(O)Cl → C=NSC(O)Cl.N=C=O: 5.4, 84.5